Loss of carbon dioxide, calculated (gas phase, electronic energies; products apart; closed-shell steps only)

reaction energy in kcal/mol
C=CC(C)(CN)C(=O)O | C/C=C(/C)CN.O=C=O | -6 ± 1
CC(C)(N=S)C(=O)O | CC(C)=NS.O=C=O | -27 ± 2
O=C(O)C1C2=NP21 | C1=C2NP12.O=C=O | -1 ± 2
CCOC(=S)C1C(=O)OC1=O | CCOC1=CC(=O)S1.O=C=O | -3 ± 1
C=CC(C)(CN)C(=O)O | C=CC(C)CN.O=C=O | -5 ± 1
CC(C)(N=S)C(=O)O | CC(C)=[NH+][S-].O=C=O | -24 ± 2
CCC(C)(CS)C(=O)O | CCC(C)CS.O=C=O | -3 ± 1